Calculated barriers (electronic energies, gas phase; closed-shell steps only)

{"reactant": "NC(=S)NC(=O)O", "reactions_ev": [{"product": "N=C(N)S.O=C=O", "barrier": 1.05, "error": 0.02, "type": "loss of carbon dioxide"}, {"product": "N/C(S)=N\\C(=O)O", "barrier": 1.56, "error": 0.02, "type": "[1,3] hydrogen shift"}, {"product": "N=C(O)O.N=C=S", "barrier": 1.97, "error": 0.02}, {"product": "N=C(S)NC(=O)O", "barrier": 2.07, "error": 0.02, "type": "[1,3] hydrogen shift"}, {"product": "NC(N)=S.O=C=O", "barrier": 2.28, "error": 0.02, "type": "loss of carbon dioxide"}, {"product": "[NH3+]C(=S)/N=C(\\[O-])O", "barrier": 2.49, "error": 0.02, "type": "[1,3] hydrogen shift"}, {"product": "NC(=S)N=C=O.O", "barrier": 2.74, "error": 0.02, "type": "loss of water"}]}

---

{"reactant": "N#CNC(=S)Nc1ccc(N)cc1", "reactions_ev": [{"product": "N=C=N.Nc1ccc(N=C=S)cc1", "barrier": 2.06, "error": 0.04}, {"product": "Nc1ccc(Nc2ncns2)cc1", "barrier": 3.45, "error": 0.04}]}

---

{"reactant": "COC(=O)NC(=S)NC(F)(F)F", "reactions_ev": [{"product": "COC(=O)/N=C(/S)NC(F)(F)F", "barrier": 1.56, "error": 0.04, "type": "[1,3] hydrogen shift"}, {"product": "COC(=O)N/C(S)=N\\C(F)(F)F", "barrier": 1.73, "error": 0.04, "type": "[1,3] hydrogen shift"}, {"product": "COC(=O)N/C(S)=N/C(F)(F)F", "barrier": 1.83, "error": 0.04}, {"product": "COC(=N)O.FC(F)(F)N=C=S", "barrier": 1.84, "error": 0.04}, {"product": "CO/C(O)=N\\C(=S)NC(F)(F)F", "barrier": 2.27, "error": 0.04, "type": "[1,3] hydrogen shift"}, {"product": "COC1(O)NC(=S)N1C(F)(F)F", "barrier": 2.4, "error": 0.04}, {"product": "CO.O=C=NC(=S)NC(F)(F)F", "barrier": 2.53, "error": 0.04, "type": "loss of methanol"}, {"product": "COC(=O)N=C=S.NC(F)(F)F", "barrier": 2.57, "error": 0.04}, {"product": "COC(=O)NC(=S)N=C(F)F.F", "barrier": 2.83, "error": 0.04, "type": "loss of hydrogen fluoride"}]}

---

{"reactant": "C#CCNC(=S)Nc1ccc(Cl)cc1", "reactions_ev": [{"product": "Clc1ccc(NC2=NCC=CS2)cc1", "barrier": 3.27, "error": 0.04}, {"product": "C#C.Clc1ccc(NC2=NCS2)cc1", "barrier": 3.56, "error": 0.04, "type": "loss of acetylene"}, {"product": "C#CCN1C(=S)NC2=CC=C(Cl)CC21", "barrier": 3.77, "error": 0.04}]}

---

{"reactant": "S=C(Nc1ccco1)NC1CCC1", "reactions_ev": [{"product": "S/C(=N/c1ccco1)NC1CCC1", "barrier": 1.56, "error": 0.04, "type": "[1,3] hydrogen shift"}, {"product": "[S-]/C(=N\\c1ccco1)[NH2+]C1CCC1", "barrier": 1.86, "error": 0.04, "type": "[1,3] hydrogen shift"}, {"product": "[S-]/C(=N\\C1CCC1)[NH2+]c1ccco1", "barrier": 2.15, "error": 0.04, "type": "[1,3] hydrogen shift"}, {"product": "CCC/C=N/C(=S)Nc1ccco1", "barrier": 3.56, "error": 0.04}]}

---

{"reactant": "CC(=O)NC(N)=S", "reactions_ev": [{"product": "CC(=O)/N=C(\\N)S", "barrier": 1.57, "error": 0.02, "type": "[1,3] hydrogen shift"}, {"product": "CC(=N)O.N=C=S", "barrier": 1.75, "error": 0.02}, {"product": "CC(=O)SC(=N)N", "barrier": 1.82, "error": 0.02, "type": "[1,3] shift of a group"}, {"product": "CC(=O)NC(=N)S", "barrier": 1.85, "error": 0.02, "type": "[1,3] hydrogen shift"}, {"product": "C/C(O)=N\\C(N)=S", "barrier": 2.0, "error": 0.02, "type": "[1,3] hydrogen shift"}, {"product": "C/C([O-])=N/C([NH3+])=S", "barrier": 2.55, "error": 0.02, "type": "[1,3] hydrogen shift"}, {"product": "C=C=O.N=C(N)S", "barrier": 3.09, "error": 0.02, "type": "loss of ketene"}, {"product": "C.NC(=S)N=C=O", "barrier": 4.02, "error": 0.02, "type": "loss of methane"}]}

---

{"reactant": "[SiH3]NC(=S)Nc1ccccc1", "reactions_ev": [{"product": "[SiH3]/N=C(/S)Nc1ccccc1", "barrier": 1.76, "error": 0.03, "type": "[1,3] hydrogen shift"}, {"product": "[SiH3][NH2+]/C([S-])=N/c1ccccc1", "barrier": 2.17, "error": 0.03, "type": "[1,3] hydrogen shift"}, {"product": "[SiH3]/N=C(\\[S-])[NH2+]c1ccccc1", "barrier": 2.21, "error": 0.03, "type": "[1,3] hydrogen shift"}, {"product": "[SiH3]/N=C([S-])/[NH+]=C1/C=CC=CC1", "barrier": 2.25, "error": 0.04, "type": "[1,5] hydrogen shift"}, {"product": "N=C1C=CC=CC1.[SiH3]N=C=S", "barrier": 3.13, "error": 0.04}, {"product": "[SiH3]NC(=S)/N=C1\\C=CC=CC1", "barrier": 3.42, "error": 0.03, "type": "[1,3] hydrogen shift"}]}

---

{"reactant": "O=CNC(=S)Nc1ccco1", "reactions_ev": [{"product": "N=CO.S=C=Nc1ccco1", "barrier": 1.49, "error": 0.03}, {"product": "O=CN/C(S)=N\\c1ccco1", "barrier": 1.58, "error": 0.03, "type": "[1,3] hydrogen shift"}, {"product": "O/C=N/C(=S)Nc1ccco1", "barrier": 1.95, "error": 0.03, "type": "[1,3] hydrogen shift"}, {"product": "Nc1ccco1.O=CN=C=S", "barrier": 2.41, "error": 0.03}, {"product": "O=C[NH2+]/C([S-])=N/c1ccco1", "barrier": 2.56, "error": 0.03, "type": "[1,3] hydrogen shift"}]}